Computed reactions, easiest found (electronic energies, gas phase; products apart; machine-learned potential, ±0.6 kcal/mol)

CC(O)SC(C)(C)S

| product | reaction energy (kcal/mol) | barrier (kcal/mol) |
|---|---|---|
| CC(C)=S.CC(O)S | 19 | 43 |
| CC(C)(S)S.CC=O | 15 | 51 |
| C=C(C)SC(C)O.S | 23 | 60 |
| C=CSC(C)(C)S.O | 16 | 70 |
| CC(C)=S.CC=S.O | 32 | 85 |